[1,2] hydrogen shift, calculated (gas phase, no zero-point energy; closed-shell steps only; machine-learned potential, ±3 kJ/mol)

(reaction energy; kJ/mol)
CC1(C)C[SiH2]C(N)=CN1N → CC1(C)C[SiH-]C(N)C=[N+]1N: +138
CN1C=CSC1 → CN1[C]CSC1: +98
CC(=C=NS)C#CO → CC(=C=C[O-])C#[N+]S: +84
C[C@H]1C=C[C@](C)(CS)N1 → CC1=C[CH-]C(C)(CS)[NH2+]1: +189
C=C(C)C1=NNC1F → C=C(C)C1N=[NH+][C-]1F: +159
CCC1=NCC=C(C)C1 → CCC1=[NH+][CH-]C=C(C)C1: +109